Easiest reactions found, calculated (gas phase, no zero-point energy; reactants and products apart; closed-shell steps only; machine-learned potential)

From CSC1=C(CF)N1
  CS[C]C(=N)CF   barrier 8.9 ± 0.5 kcal/mol, reaction energy -14.5 ± 0.5 kcal/mol  (ring opening)
  C=C1N=C1SC.F   barrier 39.8 ± 0.5 kcal/mol, reaction energy -18.1 ± 0.5 kcal/mol  (loss of hydrogen fluoride)

From CC(N)/C(=C/Cl)CO
  C[C@@H](N)[C@]1(CCl)CO1   barrier 70.4 ± 0.6 kcal/mol, reaction energy 7.7 ± 0.6 kcal/mol
  C=C([C@@H](C)N)[C@@H](O)Cl   barrier 71.7 ± 0.6 kcal/mol, reaction energy -6.6 ± 0.6 kcal/mol  ([1,3] shift of a group)
  C=C/C(=C/Cl)CO.N   barrier 72.8 ± 0.6 kcal/mol, reaction energy 14.4 ± 0.6 kcal/mol  (loss of ammonia)
  C[C@@H]1N[C@]1(CO)CCl   barrier 73.9 ± 0.6 kcal/mol, reaction energy 7.9 ± 0.6 kcal/mol
  C/C=C(/CO)C(N)Cl   barrier 74.1 ± 2.1 kcal/mol, reaction energy -4.2 ± 0.6 kcal/mol  ([1,3] shift of a group)
  CC=N.OC/C=C/Cl   barrier 76.5 ± 2.1 kcal/mol, reaction energy 20.7 ± 0.6 kcal/mol
  CC=N.OC/C=C\Cl   barrier 80.7 ± 0.6 kcal/mol, reaction energy 20.8 ± 0.6 kcal/mol
  C=O.CC(N)/C=C/Cl   barrier 94.4 ± 0.6 kcal/mol, reaction energy 20.6 ± 0.6 kcal/mol  (loss of formaldehyde)

From CC1(C)ON2CCC1CC2
  CC(C)(O)C1CC=NCC1   barrier 54.2 ± 2.1 kcal/mol, reaction energy -31.0 ± 0.7 kcal/mol

From C=C=C1NC1C=O
  C=C=C=[NH+]/C=C/[O-]   barrier 32.6 ± 0.6 kcal/mol, reaction energy 12.3 ± 0.5 kcal/mol  (ring opening)
  C=C1C(=N)C1C=O   barrier 34.5 ± 2.1 kcal/mol, reaction energy -10.6 ± 0.5 kcal/mol  ([1,3] shift of a group)
  C=C=C=[NH+]/C=C\[O-]   barrier 34.9 ± 0.5 kcal/mol, reaction energy 4.3 ± 0.5 kcal/mol  (ring opening)
  C=C=C=N/C=C\O   barrier 35.8 ± 0.5 kcal/mol, reaction energy -11.5 ± 0.5 kcal/mol

From C/N=C1\CC1=S.O=c1ocns1
  CN1C2=C(C2)SN2SC(=O)OC21   barrier 25.0 ± 0.9 kcal/mol, reaction energy 2.2 ± 0.8 kcal/mol  ([4+2] cycloaddition)
  CN(C1=CC1=S)C1NSC(=O)O1   barrier 34.0 ± 0.8 kcal/mol, reaction energy -22.7 ± 0.9 kcal/mol  (addition)
  C/N=C1C=C\1SC1(O)OC=NS1   barrier 37.2 ± 0.9 kcal/mol, reaction energy -1.5 ± 0.8 kcal/mol  (addition)

From CC1(ON)CCNOC1
  CC(C=O)(CCN)ON   barrier 59.4 ± 2.1 kcal/mol, reaction energy -30.6 ± 0.6 kcal/mol
  CC(CO)(CC=N)ON   barrier 60.2 ± 2.1 kcal/mol, reaction energy -25.8 ± 0.6 kcal/mol
  C[C@@]1(ON)CO[C@@H](N)C1   barrier 82.1 ± 0.6 kcal/mol, reaction energy -36.2 ± 0.6 kcal/mol

From C=COC(C)C(=O)C(=N)OC
  C/C=C(/OCC=O)C(=N)OC   barrier 47.7 ± 0.8 kcal/mol, reaction energy 8.3 ± 0.8 kcal/mol  ([3,3] sigmatropic shift)
  C=COC(C)C(=O)C#N.CO   barrier 67.5 ± 0.8 kcal/mol, reaction energy 18.3 ± 0.8 kcal/mol  (loss of methanol)
  COC(=N)C1=C(C)OCCO1   barrier 73.0 ± 0.8 kcal/mol, reaction energy -5.2 ± 0.8 kcal/mol
  CC[C@@H]1NC(=O)C(=O)[C@@H](C)O1   barrier 89.1 ± 0.8 kcal/mol, reaction energy -33.1 ± 0.8 kcal/mol
  COC1=NCCOC(C)C1=O   barrier 96.2 ± 0.8 kcal/mol, reaction energy -7.4 ± 0.8 kcal/mol

From CN/C(Cl)=C1/CNN1
  CN=C=C1CNN1.Cl   barrier 40.3 ± 0.6 kcal/mol, reaction energy 28.3 ± 0.6 kcal/mol  (loss of hydrogen chloride)